Isomers by computed energy, kJ/mol (gas phase, electronic energies; best shapes found; ±2 kJ/mol)

CC(=O)OCOCCl < C[C@]1(O)OCO[C@H]1Cl < CC(=O)C(Cl)OCO < C=C(O)C(Cl)OCO < C/C(O)=C(/Cl)OCO
0, 20, 39, 82, 88